Computed reactions, easiest found (gas phase, no zero-point energy; reactants and products apart; closed-shell steps only; machine-learned potential)

**CC(N)(C#N)Cc1ccccc1**

| product | barrier (eV) | reaction energy (eV) | kind |
|---|---|---|---|
| C=C1C=CC=CC1N=C=C(C)N | 3.09 ± 0.04 | 2.86 ± 0.04 | [3,3] sigmatropic shift |
| C/C(C#N)=C\c1ccccc1.N | 3.19 ± 0.04 | 0.69 ± 0.04 | loss of ammonia |
| C/C(N)=C\c1ccccc1.[C-]#[NH+] | 4.14 ± 0.09 | 1.74 ± 0.04 |  |

**C#CNOCN.CN1CCC1=O**

| product | barrier (eV) | reaction energy (eV) | kind |
|---|---|---|---|
| CN1CCC1(O)C=C=NOCN | 1.13 ± 0.04 | -0.65 ± 0.04 | addition |
| C=C=NOCN.CN1CCC1=O | 2.23 ± 0.09 | -0.84 ± 0.04 |  |
| C=O.CN1CCC(C#N)C1=O.N | 2.23 ± 0.04 | -3.76 ± 0.04 | loss of ammonia |